Computed reactant, transition state and product (electronic energies, gas phase; ±3 kJ/mol)

C=C(C)[C@@H](OC)[C@H]1CN1C → C/N=C/CC/C(C)=C/OC

Start (Å)
C 2.63 -0.61 -1.11
C 1.57 -1.01 -0.41
C 1.64 -2.06 0.66
C 0.23 -0.37 -0.66
O -0.70 -1.42 -0.89
C -1.95 -0.96 -1.35
C -0.19 0.50 0.50
C 0.36 1.87 0.64
N -1.01 1.67 0.19
C -2.02 1.98 1.20
H 3.61 -1.04 -0.93
H 2.55 0.14 -1.89
H 2.64 -2.47 0.73
H 1.36 -1.65 1.63
H 0.94 -2.86 0.43
H 0.28 0.27 -1.54
H -2.49 -0.40 -0.58
H -1.84 -0.32 -2.23
H -2.53 -1.85 -1.62
H -0.44 -0.03 1.42
H 0.51 2.25 1.65
H 1.05 2.23 -0.10
H -2.25 3.04 1.15
H -2.93 1.42 0.99
H -1.69 1.74 2.22

Saddle point (Å), 238 kJ/mol above the start
C 2.40 -0.03 -0.51
C 1.41 -1.00 -0.43
C 1.49 -2.18 0.47
C 0.07 -0.49 -0.81
O -0.91 -1.48 -0.74
C -2.19 -1.03 -1.14
C -0.09 0.64 0.29
C 1.15 1.48 0.25
N -0.99 1.68 0.09
C -1.88 1.97 1.19
H 3.33 -0.19 0.02
H 2.48 0.58 -1.40
H 2.51 -2.32 0.83
H 0.83 -2.08 1.33
H 1.17 -3.08 -0.06
H 0.06 0.02 -1.79
H -2.60 -0.32 -0.42
H -2.15 -0.55 -2.12
H -2.83 -1.90 -1.19
H -0.19 0.13 1.26
H 1.49 1.91 1.19
H 1.22 2.14 -0.60
H -1.94 3.05 1.34
H -2.89 1.64 0.92
H -1.60 1.49 2.13

Product (Å), -74 kJ/mol from the start
C 1.90 -0.02 0.27
C 1.02 -1.11 -0.26
C 1.53 -2.51 -0.09
C -0.16 -0.86 -0.83
O -0.97 -1.86 -1.30
C -2.10 -1.39 -2.00
C 0.21 1.67 1.06
C 1.37 1.41 0.16
N -0.86 2.22 0.66
C -1.90 2.44 1.64
H 2.13 -0.23 1.32
H 2.86 -0.07 -0.25
H 2.51 -2.61 -0.56
H 1.65 -2.75 0.97
H 0.86 -3.24 -0.54
H -0.56 0.14 -0.95
H -2.71 -0.74 -1.36
H -1.81 -0.83 -2.89
H -2.68 -2.26 -2.29
H 0.33 1.37 2.11
H 2.17 2.09 0.44
H 1.09 1.66 -0.87
H -2.10 3.51 1.72
H -2.82 1.97 1.31
H -1.64 2.05 2.64

Bond lengths, start to saddle to product (Å; atoms in order): C4-C7 1.51, 1.59, 3.18; C8-N9 1.46, 2.15, 2.43; C1-C8 3.80, 2.10, 1.53


C=C(/N=C\C)C1CCC1 → C=C/N=C(\C)C1CCC1 ([1,5] hydrogen shift)

Start (Å)
C -1.72 -0.30 -0.82
C -0.58 -0.48 -0.16
N -0.35 -1.59 0.69
C -0.89 -1.65 1.84
C -1.78 -0.65 2.50
C 0.63 0.39 -0.30
C 0.69 1.49 -1.38
C 2.19 1.16 -1.55
C 1.91 -0.22 -0.92
H -2.55 -0.99 -0.69
H -1.83 0.51 -1.53
H -0.68 -2.55 2.41
H -1.82 0.29 1.95
H -1.43 -0.47 3.52
H -2.80 -1.04 2.58
H 0.88 0.81 0.68
H 0.42 2.50 -1.09
H 0.13 1.20 -2.26
H 2.81 1.77 -0.89
H 2.61 1.19 -2.55
H 2.65 -0.65 -0.24
H 1.64 -0.96 -1.68

Saddle point (Å), 168 kJ/mol above the start
C -1.62 0.38 0.22
C -0.33 -0.19 0.29
N -0.01 -1.27 1.03
C -0.86 -1.65 1.98
C -2.20 -1.23 2.14
C 0.85 0.55 -0.26
C 0.74 1.37 -1.56
C 2.15 0.89 -1.93
C 1.97 -0.28 -0.93
H -2.44 -0.22 -0.14
H -1.66 1.40 -0.13
H -0.38 -2.18 2.80
H -2.03 0.03 1.54
H -2.61 -1.36 3.14
H -2.92 -1.46 1.37
H 1.29 1.16 0.54
H 0.56 2.44 -1.47
H -0.02 0.94 -2.22
H 2.91 1.58 -1.58
H 2.35 0.64 -2.97
H 2.81 -0.59 -0.32
H 1.54 -1.16 -1.42

Product (Å), -6 kJ/mol from the start
C -1.29 1.09 0.97
C -0.16 0.14 0.68
N -0.03 -1.05 1.13
C -1.00 -1.65 1.94
C -2.24 -1.97 1.56
C 0.90 0.67 -0.23
C 0.50 0.99 -1.70
C 1.89 0.49 -2.13
C 1.98 -0.28 -0.79
H -1.90 1.22 0.07
H -0.88 2.07 1.22
H -0.63 -1.95 2.92
H -1.93 0.74 1.77
H -2.89 -2.53 2.22
H -2.60 -1.72 0.57
H 1.35 1.55 0.22
H 0.22 2.02 -1.94
H -0.29 0.32 -2.03
H 2.61 1.31 -2.17
H 1.96 -0.09 -3.05
H 2.94 -0.31 -0.27
H 1.59 -1.29 -0.86

Changing bonds at start, saddle and product (Å; atoms numbered as listed): C5-H13 1.09, 1.41, 2.74; C1-H13 2.84, 1.42, 1.09


N#CN1C(=O)CC(=O)NC1=O → N#CN1C(=O)CC(O)=NC1=O ([1,3] hydrogen shift)

Start (Å)
O 0.52 -0.25 2.41
C 0.38 -0.13 1.23
C 1.51 0.11 0.27
C 1.19 0.32 -1.18
O 2.02 0.57 -2.01
N -0.15 0.19 -1.53
C -1.23 -0.07 -0.72
O -2.35 -0.16 -1.12
N -0.91 -0.23 0.65
C -1.95 -0.47 1.49
N -2.82 -0.69 2.22
H 2.07 0.98 0.63
H 2.19 -0.74 0.35
H -0.37 0.32 -2.51

Saddle point (Å), 195 kJ/mol above the start
O 0.52 -0.28 2.42
C 0.35 -0.15 1.24
C 1.48 0.11 0.28
C 1.03 0.28 -1.12
O 1.74 0.53 -2.13
N -0.22 0.18 -1.53
C -1.30 -0.08 -0.71
O -2.44 -0.17 -1.07
N -0.95 -0.23 0.67
C -1.97 -0.48 1.53
N -2.84 -0.69 2.26
H 2.02 1.00 0.61
H 2.18 -0.73 0.34
H 0.50 0.45 -2.61

Product (Å), 51 kJ/mol from the start
O 0.55 -0.26 2.42
C 0.31 -0.15 1.25
C 1.37 0.10 0.21
C 0.83 0.27 -1.17
O 1.78 0.53 -2.05
N -0.38 0.17 -1.55
C -1.38 -0.11 -0.63
O -2.53 -0.23 -0.93
N -0.99 -0.25 0.75
C -1.99 -0.50 1.64
N -2.82 -0.71 2.41
H 1.93 0.99 0.50
H 2.07 -0.73 0.23
H 1.35 0.62 -2.91

Changing bonds at start, saddle and product (Å; atoms numbered as listed): N6-H14 1.01, 1.33, 2.25; O5-H14 2.46, 1.33, 0.97